Calculated reaction path (gas phase, no zero-point energy; ±3 kJ/mol)

C=C(NOC(C)C)N[SiH2]C → CC(C)=O.C[SiH2]NC(C)=N (loss of acetone)

Reactant (Å):
C 2.893 0.241 -0.983
C 1.851 -0.099 -0.211
N 0.740 -0.736 -0.851
O -0.477 -0.211 -0.292
C -0.993 0.790 -1.184
C -1.536 0.151 -2.444
C -2.060 1.520 -0.399
N 1.781 0.069 1.164
Si 0.501 -0.215 2.302
C -0.205 -1.932 2.219
H 2.830 0.085 -2.046
H 3.801 0.640 -0.557
H 0.711 -1.711 -0.568
H -0.173 1.470 -1.431
H -0.766 -0.442 -2.932
H -2.381 -0.493 -2.202
H -1.873 0.921 -3.138
H -2.820 0.818 -0.060
H -1.636 2.019 0.470
H -2.538 2.264 -1.034
H 2.599 0.524 1.538
H -0.576 0.792 2.284
H 1.223 -0.051 3.585
H -0.876 -2.087 3.066
H 0.586 -2.679 2.280
H -0.780 -2.089 1.309

Transition state (Å), 116 kJ/mol above it:
C 1.661 0.329 -1.027
C 1.047 -0.431 -0.041
N 0.122 -1.269 -0.508
O -1.413 -0.068 -0.693
C -1.050 1.015 -1.386
C -1.358 0.922 -2.875
C -1.520 2.306 -0.716
N 1.218 -0.152 1.310
Si 0.526 -1.006 2.652
C 0.943 -2.819 2.615
H 1.642 -0.050 -2.035
H 2.330 1.143 -0.785
H -0.410 -1.725 0.228
H 0.118 1.083 -1.309
H -0.944 -0.004 -3.273
H -2.435 0.912 -3.036
H -0.932 1.765 -3.420
H -2.606 2.378 -0.771
H -1.224 2.309 0.331
H -1.091 3.176 -1.214
H 1.927 0.537 1.501
H -0.941 -0.848 2.675
H 1.122 -0.346 3.829
H 0.588 -3.306 3.524
H 2.021 -2.967 2.545
H 0.480 -3.323 1.767

Product (Å), at -201 kJ/mol:
C 1.954 0.167 -0.988
C 1.083 -0.919 -0.430
N 0.531 -1.750 -1.235
O -0.480 2.118 0.480
C -1.167 2.423 -0.475
C -1.437 1.468 -1.607
C -1.782 3.794 -0.597
N 0.962 -0.916 0.947
Si 0.087 -2.052 1.920
C 0.842 -3.750 1.875
H 1.916 0.140 -2.071
H 2.985 0.028 -0.661
H -0.053 -2.424 -0.742
H 1.614 1.138 -0.627
H -0.977 0.501 -1.427
H -2.512 1.346 -1.742
H -1.049 1.890 -2.535
H -2.852 3.715 -0.784
H -1.600 4.369 0.304
H -1.344 4.304 -1.455
H 1.300 -0.073 1.382
H -1.319 -2.156 1.472
H 0.134 -1.478 3.276
H 0.338 -4.399 2.592
H 1.902 -3.720 2.123
H 0.739 -4.201 0.888

Changing bonds at start, saddle and product (Å; atoms numbered as listed): N3-O4 1.44, 1.96, 4.35; C5-H14 1.09, 1.17, 3.07; C1-H14 3.33, 1.74, 1.09


C[C@H](N)[C@@H](CO)[C@H](C)NO → CC(=N)[C@H](CO)[C@H](C)N.O (loss of water)

Reactant (Å):
C -2.495 0.390 0.040
C -0.997 0.679 0.008
N -0.561 1.404 -1.192
C -0.139 -0.590 0.198
C 0.125 -1.340 -1.097
O -1.120 -1.667 -1.718
C 1.200 -0.302 0.907
C 1.006 0.216 2.326
N 2.080 0.647 0.206
O 2.771 -0.066 -0.848
H -2.777 -0.273 -0.774
H -3.055 1.322 -0.050
H -2.778 -0.083 0.982
H -0.783 1.344 0.847
H -1.048 2.291 -1.242
H -0.841 0.882 -2.014
H -0.701 -1.264 0.853
H 0.738 -0.735 -1.766
H 0.686 -2.249 -0.867
H -0.929 -2.181 -2.503
H 1.762 -1.236 0.960
H 0.314 -0.420 2.879
H 1.962 0.232 2.846
H 0.617 1.232 2.333
H 1.481 1.281 -0.323
H 3.689 0.104 -0.629

Transition state (Å), 242 kJ/mol above it:
C -2.581 0.534 0.000
C -1.080 0.804 -0.032
N -0.618 1.459 -1.262
C -0.224 -0.460 0.210
C 0.038 -1.275 -1.047
O -1.185 -1.491 -1.749
C 1.109 -0.073 0.855
C 1.116 0.026 2.366
N 1.910 0.842 0.215
O 3.048 -0.619 -0.489
H -2.870 -0.142 -0.799
H -3.130 1.470 -0.110
H -2.871 0.085 0.952
H -0.851 1.494 0.784
H -0.996 2.395 -1.316
H -0.983 0.949 -2.059
H -0.758 -1.094 0.922
H 0.753 -0.753 -1.688
H 0.489 -2.227 -0.760
H -0.998 -2.063 -2.495
H 2.035 -0.875 0.453
H 0.857 -0.930 2.818
H 2.100 0.328 2.718
H 0.391 0.767 2.713
H 1.576 1.000 -0.738
H 3.929 -0.532 -0.098

Product (Å), at -160 kJ/mol:
C -2.666 1.002 -0.139
C -1.145 0.996 -0.255
N -0.651 1.381 -1.582
C -0.530 -0.358 0.158
C -0.450 -1.374 -0.974
O -1.750 -1.581 -1.516
C 0.882 -0.206 0.702
C 1.222 -1.005 1.922
N 1.764 0.535 0.152
O 4.377 0.082 1.242
H -3.107 0.277 -0.819
H -3.052 1.993 -0.377
H -2.979 0.755 0.876
H -0.753 1.741 0.440
H -0.892 2.346 -1.765
H -1.131 0.829 -2.285
H -1.156 -0.786 0.945
H 0.234 -1.000 -1.740
H -0.042 -2.310 -0.582
H -1.701 -2.300 -2.148
H 3.557 0.373 0.802
H 0.976 -2.057 1.763
H 2.276 -0.911 2.169
H 0.617 -0.663 2.764
H 1.370 1.002 -0.667
H 4.934 0.858 1.275

Changing bonds at start, saddle and product (Å; atoms numbered as listed): C7-H21 1.09, 1.29, 2.74; N9-O10 1.45, 1.98, 2.87; O10-H21 2.38, 1.41, 0.97